Calculated barriers (electronic energies, gas phase; relative to separate molecules; closed-shell steps only; machine-learned potential, ±0.8 kcal/mol)

{"reactant": "N#C/C(N)=C/Br.O/N=C1\\NN(O)O1", "reactions_kcal_mol": [{"product": "N=C(/C(N)=C/Br)C1(N=O)NN(O)O1", "barrier": 40.7, "type": "addition"}, {"product": "N=C(/C(N)=C/Br)N1/C(=N\\O)ON1O", "barrier": 46.9, "type": "addition"}]}

* * *

{"reactant": "NC[C@@H]1C=C[C@@H](SP)C1", "reactions_kcal_mol": [{"product": "NCC1CC=CC1.P=S", "barrier": 28.9}, {"product": "C=N.PSC1CC=CC1", "barrier": 54.2}]}